Computed reactions and barriers (gas phase, no zero-point energy; relative to separate molecules)

CC(C[OH:3])C(C#[C:2]F)=[CH2:1] → CC1C[O:3][C:2](F)=C=C1[CH3:1] (rearrangement): broken O3-H4; formed C1-H4, C2-O3; Ea = 54.7 ± 0.7 kcal/mol, ΔE = -11.3 ± 0.6 kcal/mol

CC([C:2](C#CF)=[CH2:1])[CH2:3]O → C[C@H]1[C@@:2](C#CF)([CH3:1])[C@@H:3]1O (rearrangement): broken C3-H4; formed C1-H4, C2-C3; Ea = 66.4 ± 0.6 kcal/mol, ΔE = +6.8 ± 0.6 kcal/mol

CC(C[OH:3])[C:2](C#CF)=[CH2:1] → C[C@H]1C[O:3][C@@:2]1(C#CF)[CH3:1] (rearrangement): broken O3-H4; formed C1-H4, C2-O3; Ea = 69.9 ± 0.6 kcal/mol, ΔE = +8.1 ± 0.6 kcal/mol

C=C([C:1]#[C:2]F)[CH:3](C)CO → C=C1/[C:1](=[CH:2]\F)[C:3]1(C)CO (rearrangement): broken C3-H4; formed C1-C3, C2-H4; Ea = 70.0 ± 2.1 kcal/mol, ΔE = -3.9 ± 0.6 kcal/mol

OCC(C(C#[C:2]F)=[CH2:1])[CH3:3] → OCC1C([CH3:1])=C=[C:2](F)[CH2:3]1 (rearrangement): broken C3-H4; formed C1-H4, C2-C3; Ea = 106.8 ± 0.6 kcal/mol, ΔE = +5.3 ± 0.6 kcal/mol

C[BH:3]CC(N)F.P[C@@H]1C[C@:1]12O[CH2:2]2 → C[B:3](C[C@H](N)F)[CH2:2]O[C@H:1]1C[C@H]1P (two become one): broken C1-C2, B3-H4; formed C1-H4, C2-B3; Ea = 34.4 ± 0.8 kcal/mol, ΔE = -43.8 ± 0.8 kcal/mol